Ring closure (ring of 5), calculated (gas phase, no zero-point energy; closed-shell steps only; ±0.7 kcal/mol)

reaction energy in kcal/mol
C#CSC(C)N(CN)NC>>[CH-]=C1SC(C)N(CN)[NH+]1C  26.1
C=C=N/C(=C(/C)F)N(C)C>>CN(C)C1=N[C]CC1(C)F  13.3
C=CNC=C=C(S)NC>>CN/C(S)=C1/C=[NH+][CH-]C1  -1.9
C#CN(CC)/C(=C/S)CCC>>CCCC1=[N+](CC)[C-]=CC1S  6.4
CP(C)C1=C([O-])OC(=O)C1CC=O>>CP(C)[C@@]12O[CH-]C[C@@H]1C(=O)OC2=O  57.8
CC(=O)N(C)C#CF>>Cc1oc(F)[c-][n+]1C  -0.2